Loss of hydrogen sulfide, calculated (gas phase, electronic energies; products apart; closed-shell steps only; ±0.6 kcal/mol)

barrier, reaction energy in kcal/mol
CC1(C(F)(S)S)CO1 → CC1(C(F)=S)CO1.S: 44, +14
CC(N)(S)Br → CC(=N)Br.S: 47, +13
C[SiH2]C1(S)CCC=C1O → C[SiH2]C1=CCC=C1O.S: 54, +16
C=CC(C)C(C)(C)S → C=CC(C)C(=C)C.S: 65, +20
CCCC(S)C[SiH3] → CCC/C=C\[SiH3].S: 67, +21
C#C[C@H](CS)O[C@@H]1C[C@H]1Br → C#CC(=C)O[C@@H]1C[C@H]1Br.S: 77, +16